Isomers by computed energy, kJ/mol (gas phase, no zero-point energy; best shapes found; machine-learned potential)

C=C=NC1(CCN)CNC=N1 < C=C=NC12CCNN1CNC2 < C=C=NC1(CN=C)CCNN1 < C=C=NC1CCNN1CN=C < C#C/N=C1\CCNNCNC1
0, 102 ± 3, 135 ± 3, 159 ± 3, 192 ± 3

C[C@H](O)[C@]1(C)S[C@H]1C < C=C([C@H](C)O)[C@H](C)S < C[C@H](S)[C@@]1(C)C[C@@H]1O
0, 38 ± 2, 72 ± 2

CSOSCCC=O < CSOSC1CCO1 < CSO[S+]1[CH-]CCO1
0, 80 ± 2, 126 ± 2

CC#CCCOC=O < CC1=C=CCOCO1 < CC1=C=CCOC1O
0, 130 ± 1, 137 ± 1

CNC1(O)CCCS1 < CC1(O)NCCCS1 < CC1(NO)CCCS1 < C/C(CCCS)=N\O < CCCS/C(C)=N\O < CC1([NH2+][O-])CCCS1
0, 2 ± 2, 118 ± 2, 140 ± 2, 141 ± 2, 191 ± 2

O=C(C=C=S)CCl < O=C1C=C(S)C1Cl < O=C=C/C(S)=C/Cl < O=C1CC(=S)C1Cl < OC1=CC(=S)C1Cl
0, 8 ± 2, 16 ± 2, 31 ± 2, 32 ± 2